Computed reactions and their energies (gas phase, electronic energies; relative to the pair in contact; products in contact; ±0.03 eV)

Reactant: COCOCSC.[Br-]
Product: CBr.COCOC[S-]
Reaction energy: 1.56 eV

Reactant: COCOCSC.[Br-]
Product: COCOCBr.C[S-]
Reaction energy: 1.49 eV

Reactant: COCOCSC.[Br-]
Product: COCBr.CSC[O-]
Reaction energy: 1.63 eV

Reactant: COCOCSC.[Br-]
Product: CBr.CSCOC[O-]
Reaction energy: 1.72 eV

Reactant: COCOCSC.[Br-]
Product: COC[O-].CSCBr
Reaction energy: 1.65 eV